Calculated start, saddle point and product (gas phase, no zero-point energy; ±0.5 kcal/mol)

COC(O)O[SiH2]S → CO[SiH2]S.O=CO (loss of formic acid)

Start (Å)
C 1.588 0.652 -1.600
O 0.768 0.485 -0.453
C 0.333 -0.834 -0.280
O 1.357 -1.698 0.044
O -0.608 -0.800 0.733
Si -1.605 0.505 0.930
S -3.250 -0.108 2.116
H 1.778 1.716 -1.694
H 2.528 0.115 -1.485
H 1.075 0.293 -2.495
H -0.097 -1.212 -1.212
H 1.638 -1.477 0.937
H -2.180 0.910 -0.361
H -0.910 1.606 1.603
H -2.564 -0.070 3.266

Saddle point (Å), 21.3 kcal/mol above the start
C 0.835 0.957 -1.465
O -0.013 0.097 -0.710
C 0.463 -1.418 0.074
O 1.763 -1.308 0.378
O -0.417 -1.293 0.986
Si -0.953 0.601 0.686
S -2.976 0.110 1.081
H 0.320 1.899 -1.626
H 1.766 1.129 -0.929
H 1.041 0.480 -2.420
H 0.320 -2.073 -0.780
H 1.808 -0.922 1.263
H -1.274 1.923 0.069
H -0.075 0.987 1.807
H -2.756 -1.087 1.633

Product (Å), -2.7 kcal/mol from the start
C 0.805 1.062 -1.426
O -0.385 0.496 -0.894
C 0.465 -2.000 0.407
O 1.755 -1.648 0.467
O -0.270 -2.029 1.357
Si -1.130 1.207 0.383
S -2.904 0.177 0.849
H 0.645 2.098 -1.731
H 1.617 1.025 -0.698
H 1.091 0.480 -2.299
H 0.183 -2.253 -0.614
H 1.942 -1.435 1.391
H -1.520 2.589 0.043
H -0.191 1.222 1.521
H -2.248 -0.905 1.296

Bond lengths, start to saddle to product (Å; atoms in order): O2-C3 1.40, 1.77, 2.94; O5-Si6 1.65, 1.99, 3.49; O2-Si6 2.75, 1.76, 1.64